Computed reactions, easiest found (electronic energies, gas phase; products apart; closed-shell steps only)

reaction, barrier, reaction energy (kcal/mol)
NC([BH2-]C1=C(O)[S+]=C1)=C=C=O>>N=C([BH2-]C1=C(O)[S+]=C1)C=C=O,43.8 ± 0.8,-0.7 ± 0.8
C=C1[C@@H]([C@@H](C)CN)N1C>>C/N=C1\C[C@H]1[C@@H](C)CN,40.4 ± 2.1,-4.6 ± 0.6
C=C1[C@@H]([C@@H](C)CN)N1C>>C=C1C(CC)N1C.C=N,107.1 ± 0.6,+22.8 ± 0.6
CC(C)C1=CC(=S)N1>>CC(C)C(=N)C=C=S,16.1 ± 0.6,-9.5 ± 0.6
CC(C)C1=CC(=S)N1>>CC(C)C1=CC(S)=N1,60.2 ± 0.6,+28.2 ± 0.6
CC(C)C1=CC(=S)N1>>C[C@@H]1C[C@@]12C=C(S)N2,81.1 ± 0.7,+20.7 ± 0.6
C=CC/C(=N\OC)C1CC1>>C=CC/C(C1CC1)=[N+](/C)[O-],73.7 ± 0.8,+4.1 ± 0.7
C=CC/C(=N\OC)C1CC1>>CON1C[C@@H]2C[C@@]21C1CC1,81.8 ± 2.1,+27.2 ± 0.7
C=C([C@@H](C)Cl)[C@@](C)(S)Cl>>C=C([C-](C)[SH+]Cl)C(C)Cl,40.7 ± 0.7,+24.8 ± 0.6
C=C([C@@H](C)Cl)[C@@](C)(S)Cl>>C=C(S)C(=C)C(C)Cl.Cl,41.1 ± 0.6,+14.4 ± 0.6
C=C([C@@H](C)Cl)[C@@](C)(S)Cl>>C[C@@H](Cl)[C@]1(C)S[C@@]1(C)Cl,50.7 ± 0.7,-7.7 ± 0.6
C=C([C@@H](C)Cl)[C@@](C)(S)Cl>>C=CC(=C)C(C)(S)Cl.Cl,51.0 ± 0.7,+19.1 ± 0.6
C=C([C@@H](C)Cl)[C@@](C)(S)Cl>>C[C@@H](Cl)[C@]1(S)C[C@]1(C)Cl,65.8 ± 2.1,+1.9 ± 0.6
CC(C)(C)C(Cl)=C=O>>CC1(C)CC1(Cl)C=O,56.1 ± 0.6,0.0 ± 0.6
CC(C)(C)C(Cl)=C=O>>C=C(C)C.OC#CCl,72.1 ± 0.6,+58.6 ± 0.6
CC(C)(C)C(Cl)=C=O>>CC(=O)C(Cl)=C(C)C,74.1 ± 0.6,-12.2 ± 0.6
CC(C)(C)C(Cl)=C=O>>CC1(C)CC(O)=C1Cl,80.3 ± 0.6,+2.7 ± 0.6
CC(C)(C)C(Cl)=C=O>>C=C(C)C.O=C=CCl,84.5 ± 0.6,+26.8 ± 0.6